Computed reactions and barriers (electronic energies, gas phase; reactants and products apart; machine-learned potential, ±0.7 kcal/mol)

C=CP[C@H]1CC[C@@:1]([NH2:2])([Cl:3])O1 → C=CPC1CC[C:1](=[NH:2])O1.[ClH:3] (loss of hydrogen chloride): broken C1–Cl3, N2–H4; formed Cl3–H4; reaction energy 7.9 kcal/mol   Ea = 11.8 kcal/mol

C=CP[C@H:1]1CC[C@@:2](N)([Cl:3])[O:4]1 → C=CP[CH:1](CC[C:2](N)=[O:4])[Cl:3] (rearrangement): broken C1–O4, C2–Cl3; formed C1–Cl3; reaction energy -15.8 kcal/mol   Ea = 46.5 kcal/mol

N[C@@]1(Cl)C[CH2:4][C@H:3]([PH:2]C=[CH2:1])O1 → C([CH3:1])=[PH:2].NC1(Cl)C[CH:4]=[CH:3]O1 (fragmentation): broken P2–C3, C4–H5; formed C1–H5; reaction energy 22.7 kcal/mol   Ea = 51.0 kcal/mol

C=CP[C@H]1CC[C@:1](Cl)([NH2:2])[O:3]1 → C=CPC(CC[C:1](Cl)=[NH:2])[OH:3] (rearrangement): broken C1–O3, N2–H4; formed O3–H4; reaction energy 9.8 kcal/mol   Ea = 56.1 kcal/mol

C=CP[C@H]1C[CH2:1][C@@:2](N)(Cl)[O:3]1 → C=CPC(C/[CH:1]=[C:2](/N)Cl)[OH:3] (rearrangement): broken C1–H4, C2–O3; formed O3–H4; reaction energy 15.0 kcal/mol   Ea = 74.3 kcal/mol

C=CO[C:2](=O)[Cl:3].[SiH3]OC(Br)[NH2:1] → C=CO[C:2](=O)[NH:1]C(Br)O[SiH3].[ClH:3] (exchange): broken N1–H4, C2–Cl3; formed N1–C2, H4–Cl3; reaction energy -13.4 kcal/mol   Ea = 19.6 kcal/mol

N[CH:1](O[SiH3])[Br:2].O=C(Cl)O[CH:4]=[CH2:3] → N[C@H:1](O[SiH3])[CH2:3][C@H:4](OC(=O)Cl)[Br:2] (two become one): broken C1–Br2; formed C1–C3, Br2–C4; reaction energy -21.1 kcal/mol   Ea = 24.9 kcal/mol